Calculated reactions (gas phase, no zero-point energy; reactants and products apart; machine-learned potential)

O=[N+]([O-])/[CH:1]=C\[O:2][CH:3](C=[CH2:4])CF>>O=[N+]([O-])[CH:1](C=[O:2])[CH2:4]/C=[CH:3]/CF
broken O2–C3; formed C1–C4
reaction energy -17.6 ± 0.8 kcal/mol   activation energy 30.5 ± 0.8 kcal/mol

FCC(O/C=C\[N+](=[O:3])[O-:4])[CH:1]=[CH2:2]>>FC[C@@H]1OC=CN2[O:3][CH2:2][C@H:1]1[O:4]2
formed C1–O4, C2–O3
reaction energy 0.2 ± 0.8 kcal/mol   activation energy 36.9 ± 0.8 kcal/mol

C=CC(CF)O/[CH:1]=C\[N+](=O)[O-:2]>>C=C[C@H](CF)O[C@@H:1]1C=[N+]([O-])[O:2]1
formed C1–O2
reaction energy 16.3 ± 0.8 kcal/mol   activation energy 45.3 ± 0.8 kcal/mol

C=CC(CF)O/C=[CH:1]\[N+](=O)[O-:2]>>C=CC(CF)OC=[C:1]=[N+]([O-])[OH:2]
broken C1–H3; formed O2–H3
reaction energy 36.9 ± 0.8 kcal/mol   activation energy 63.7 ± 0.8 kcal/mol

C=CC(CF)O/C=[CH:1]\[N+:2]([O-])=[O:3]>>C=CC(CF)O/C=[CH:1]\[O:3][N:2]=O
broken C1–N2; formed C1–O3
reaction energy 2.4 ± 0.8 kcal/mol   activation energy 67.4 ± 0.8 kcal/mol

C[CH:1](O)N=[C:2]=N.NC(F)[C:3]1=[CH:4]N1>>C/[C:1](O)=N/[C:2](=N)[C@@:3]1([C@H](N)F)N[CH2:4]1
broken C1–H5; formed C2–C3, H5–C4
reaction energy -87.8 ± 0.8 kcal/mol   activation energy 25.5 ± 0.8 kcal/mol

CC[CH:3](C=[CH2:4])[O:2]/C=[CH:1]/S(C)=O>>CC/[CH:3]=C/[CH2:4][CH:1](C=[O:2])S(C)=O
broken O2–C3; formed C1–C4
reaction energy -14.8 ± 0.8 kcal/mol   activation energy 36.0 ± 0.8 kcal/mol

CC[CH:3](C=[CH2:4])[O:2]/[CH:1]=C/S(C)=O>>CC/[CH:3]=C/[CH3:4].CS(=O)C=[C:1]=[O:2]
broken C1–H5, O2–C3; formed C4–H5
reaction energy 7.2 ± 0.8 kcal/mol   activation energy 45.3 ± 0.8 kcal/mol

CCC(O/[CH:1]=C/[S:4](C)=[O:5])[CH:2]=[CH2:3]>>CC[C@@H]1O[C@H:1](/C=[S+:4]/C)[CH2:3][C@H:2]1[O-:5]
broken S4–O5; formed C1–C3, C2–O5
reaction energy 32.0 ± 2.1 kcal/mol   activation energy 128.1 ± 0.8 kcal/mol